Computed activation energies (gas phase, electronic energies; closed-shell steps only; from a machine-learned potential, ±0.7 kcal/mol)

CP(C)C([CH2:1][Si:3](C)(C)C)=[O:2] → CP(C)C(=[CH2:1])[O:2][Si:3](C)(C)C ([1,3] shift of a group): broken C1-Si3; formed O2-Si3; activation energy 34.7 kcal/mol

CP(C)C([CH2:1][Si](C)(C)C)=[O:2] → CP(C)/C(=[CH:1]/[Si](C)(C)C)[OH:2] ([1,3] hydrogen shift): broken C1-H3; formed O2-H3; activation energy 60.3 kcal/mol

C[Si](C)(C)[CH2:1]C(=O)[P:2](C)C → C[Si](C)(C)/[CH:1]=C(\[O-])[PH+:2](C)C ([1,3] hydrogen shift): broken C1-H3; formed P2-H3; activation energy 62.7 kcal/mol

C[Si](C)(C)[CH2:2][C:1](=O)[P:3](C)C → C[PH:3]C.C[Si](C)(C)[CH:2]=[C:1]=O (fragmentation): broken C1-P3, C2-H4; formed P3-H4; activation energy 72.8 kcal/mol

C[Si](C)(C)C[C:1](=O)[P:2](C)[CH3:3] → C[Si](C)(C)C[C:1](=O)[CH2:3][PH:2]C (rearrangement): broken C1-P2, C3-H4; formed C1-C3, P2-H4; activation energy 74.0 kcal/mol

CP(C)C(=O)[CH2:1][Si:2](C)(C)[CH3:3] → CP(C)C(=O)[CH:1]=[Si:2](C)C.[CH4:3] (loss of methane): broken C1-H4, Si2-C3; formed C3-H4; activation energy 75.2 kcal/mol

* * *

CO/C=C\[CH2:1][CH2:2][F:3] → CO/C=C\[CH:1]=[CH2:2].[FH:3] (loss of hydrogen fluoride): broken C1-H4, C2-F3; formed F3-H4; activation energy 61.5 kcal/mol

FCC/[CH:1]=C\[O:2][CH3:3] → FCC[CH:1](C=[O:2])[CH3:3] ([1,3] shift of a group): broken O2-C3; formed C1-C3; activation energy 74.6 kcal/mol

C[O:3]/[CH:1]=[CH:2]\CCF → C[O:3][C:2](CCF)=[CH2:1] (rearrangement): broken C1-O3, C2-H4; formed C1-H4, C2-O3; activation energy 127.7 kcal/mol

* * *

O=[N:3][O:2]/C=[CH:1]/CO → O=[N:3][CH:1](C=[O:2])CO ([1,3] shift of a group): broken O2-N3; formed C1-N3; activation energy 16.9 kcal/mol

* * *

C[Si](C)(C)/[CH:1]=C/[CH2:2][O:3][C:4](F)(F)[F:5] → C[Si](C)(C)[CH:1](C=[CH2:2])[F:5].F[C:4](F)=[O:3] (fragmentation): broken C2-O3, C4-F5; formed C1-F5; activation energy 55.0 kcal/mol

C[Si](C)(C)/[CH:1]=C/[CH2:2][O:3]C(F)(F)F → C[Si](C)(C)[CH:1](C=[CH2:2])[O:3]C(F)(F)F ([1,3] shift of a group): broken C2-O3; formed C1-O3; activation energy 55.6 kcal/mol

C[Si](C)(C)/C=[CH:1]/[CH2:2][O:3]C(F)(F)F → C[Si](C)(C)C=[C:1]=[CH2:2].FC(F)(F)[OH:3] (fragmentation): broken C1-H4, C2-O3; formed O3-H4; activation energy 75.1 kcal/mol

C[Si:1](/C=C/COC(F)(F)F)([CH3:2])[CH3:3] → C[Si:1](/C=C/COC(F)(F)F)=[CH2:2].[CH4:3] (loss of methane): broken Si1-C3, C2-H4; formed C3-H4; activation energy 93.9 kcal/mol

C[Si:2](C)(/C=C/[CH2:1]OC(F)(F)F)[CH3:3] → C[Si:2](C)=C/C=[CH:1]/OC(F)(F)F.[CH4:3] (loss of methane): broken C1-H4, Si2-C3; formed C3-H4; activation energy 94.1 kcal/mol